Computed activation energies (electronic energies, gas phase; relative to separate molecules; closed-shell steps only)

{"reactant": "CC1(F)N=C1F.O=c1occ(CF)o1", "reactions_kj_mol": [{"product": "C[C@@]1(F)N[C@@]1(F)[C@@H]1OC(=O)O/C1=C/F", "barrier": 137, "error": 4, "type": "addition"}, {"product": "C[C@@]1(F)C(F)=N[C@H]2OC(=O)O[C@]21CF", "barrier": 203, "error": 9}]}

* * *

{"reactant": "C=C(O)OO.CSSC1CS1", "reactions_kj_mol": [{"product": "CSS[C@@]1([C@](C)(O)OO)CS1", "barrier": 185, "error": 3, "type": "addition"}]}

* * *

{"reactant": "C=CCC(=O)CSC", "reactions_kj_mol": [{"product": "C=CCC(=C)O.C=S", "barrier": 204, "error": 2}, {"product": "C=CC/C(O)=C\\SC", "barrier": 276, "error": 2, "type": "[1,3] hydrogen shift"}, {"product": "CSCC1C=CCO1", "barrier": 306, "error": 9}, {"product": "C#C.C=C(O)CSC", "barrier": 317, "error": 2, "type": "loss of acetylene"}, {"product": "C=CC.CSC=C=O", "barrier": 377, "error": 2, "type": "loss of propene"}]}

* * *

{"reactant": "CSC(O)(O)C1(C)CCO1", "reactions_kj_mol": [{"product": "CC1(C(=O)O)CCO1.CS", "barrier": 151, "error": 3, "type": "loss of methanethiol"}, {"product": "CSC(=O)C1(C)CCO1.O", "barrier": 178, "error": 3, "type": "loss of water"}, {"product": "C=C(C)C(O)(O)SC.C=O", "barrier": 254, "error": 3, "type": "retro-[2+2] cycloaddition"}, {"product": "C=C.CSC(O)(O)C(C)=O", "barrier": 268, "error": 3, "type": "retro-[2+2] cycloaddition"}, {"product": "CS[C@@]1(O)OCC[C@@]1(C)O", "barrier": 306, "error": 3}]}

* * *

{"reactant": "CSC1CCCS1", "reactions_kj_mol": [{"product": "CSCCCC=S", "barrier": 284, "error": 2}, {"product": "CS/C=C\\CCS", "barrier": 285, "error": 9}, {"product": "C/[S+]=C\\CCC[S-]", "barrier": 292, "error": 9, "type": "ring opening"}]}

* * *

{"reactant": "CC(SN)C(C)(C)C", "reactions_kj_mol": [{"product": "C=CC(C)(C)C.NS", "barrier": 305, "error": 2}]}